Computed reactions and their energies (gas phase, no zero-point energy; products apart; ±2 kJ/mol)

{"reactant": "ClC1COCC=N1", "reactions_kj_mol": [{"product": "C1=COCC=N1.Cl", "reaction_energy": 57, "type": "loss of hydrogen chloride"}, {"product": "ClC1CN=CCO1", "reaction_energy": -12}, {"product": "ClC1=NC=COC1.[H][H]", "reaction_energy": 126, "type": "loss of hydrogen"}, {"product": "C=C(Cl)/N=C\\CO", "reaction_energy": 55}, {"product": "C=CNC(Cl)C=O", "reaction_energy": 3}, {"product": "ClC1COC[C]N1", "reaction_energy": 136, "type": "[1,2] hydrogen shift"}, {"product": "C/C=N\\C(Cl)C=O", "reaction_energy": 9}]}